N#Cc1ccccc1 with 5 partners: lowest computed barriers found (electronic energies, gas phase; relative to separate molecules; ±0.8 kcal/mol)

| partner | products | barrier (kcal/mol) | reaction energy (kcal/mol) |
|---|---|---|---|
| hydroxyborane | OB/N=C/c1ccccc1 | 22.5 | -31.6 |
| vinyl alcohol | N=C(CC=O)c1ccccc1 | 25.1 | -13.5 |
| 2-methoxybutadiene | COC1=CC[C@H]2C=CC(C#N)=C[C@H]2C1 | 38.5 | -9.2 |
| methylborane | CBC1C=CCC(C#N)=C1 | 40.0 | -0.7 |
| pyrrole | N#CC1=C[C@H]2[C@@H](C=C1)[C@@H]1C=C[C@H]2N1 | 41.6 | 28.9 |